Isomers, calculated energies in kcal/mol (gas phase, no zero-point energy; best shapes found; machine-learned potential, ±0.5 kcal/mol)

isomer,energy
C=C(O)CC(=O)S,0.0
C=C(O)CC(O)=S,2.5
O=C1CC(O)(S)C1,10.7
C=C1CC(O)(S)O1,20.8

isomer,energy
C=[N+](C)[SiH2]C,0.0
C[N+]1(C)C[SiH2]1,24.0
C[N+](C)=C[SiH3],24.2
C=[N+](C)C[SiH3],26.1

isomer,energy
C=C1SCNC1(C)C,0.0
C=NC(C)(C)C(C)=S,16.5
C=NC(C)(C)C(=C)S,20.3

isomer,energy
CNC1=CC(C)CC1,0.0
CCC(C)C#CNC,35.6
CNC=C1[C@H](C)[C@H]1C,36.0